Lowest calculated barriers found (electronic energies, gas phase; reactants and products apart; machine-learned potential)

**CN1CC1(NO)C(=O)Cl**
→ C=NC/C(NO)=C(\O)Cl: barrier 157 ± 3 kJ/mol   ΔE = 2 ± 3 kJ/mol
→ CN1CC12NOC2=O.Cl: barrier 161 ± 3 kJ/mol   ΔE = 49 ± 3 kJ/mol
→ C=[N+](C)/C(NO)=C(\[O-])Cl: barrier 167 ± 3 kJ/mol   ΔE = 8 ± 3 kJ/mol
→ CN1C[C@@]12NO[C@@]2(O)Cl: barrier 249 ± 3 kJ/mol   ΔE = 75 ± 3 kJ/mol
→ CN1C/C1=C(\O)Cl.N=O: barrier 254 ± 3 kJ/mol   ΔE = 249 ± 3 kJ/mol

* * *

**C#CCC.O=COO**
→ CCC=C=O.O=CO: barrier 89 ± 1 kJ/mol   ΔE = -346 ± 1 kJ/mol
→ CCC1=CO1.O=CO: barrier 89 ± 1 kJ/mol   ΔE = -63 ± 2 kJ/mol
→ CC=C=CC(O)OO: barrier 155 ± 1 kJ/mol   ΔE = -23 ± 1 kJ/mol
→ C=C(CC)OOC=O: barrier 193 ± 1 kJ/mol   ΔE = -129 ± 1 kJ/mol
→ CC/C(=C/C=O)OO: barrier 202 ± 1 kJ/mol   ΔE = -114 ± 1 kJ/mol

* * *

**C#C[C@@]1(C)[C@H](C)N1N**
→ C=C=C(C)C(C)N=N: barrier 115 ± 2 kJ/mol   ΔE = -68 ± 2 kJ/mol
→ C#C[C-](C)/[N+](N)=C\C: barrier 176 ± 2 kJ/mol   ΔE = 68 ± 2 kJ/mol
→ C#CC1(C)[C-](C)N1[NH3+]: barrier 274 ± 2 kJ/mol   ΔE = 270 ± 2 kJ/mol

* * *

**C=CC1(S)NC1(F)F**
→ C=CC(=S)C(N)(F)F: barrier 134 ± 2 kJ/mol   ΔE = -100 ± 2 kJ/mol
→ FC1(F)NCC=C1S: barrier 145 ± 9 kJ/mol   ΔE = -145 ± 2 kJ/mol
→ C=C/C(S)=[NH+]/[C-](F)F: barrier 179 ± 3 kJ/mol   ΔE = 105 ± 9 kJ/mol
→ C=C/C(S)=[NH+]\[C-](F)F: barrier 185 ± 9 kJ/mol   ΔE = 102 ± 2 kJ/mol
→ C=C=C(S)C(N)(F)F: barrier 205 ± 2 kJ/mol   ΔE = -40 ± 2 kJ/mol
→ C=CC1=NC1(F)F.S: barrier 265 ± 3 kJ/mol   ΔE = 81 ± 2 kJ/mol
→ C=CC1(S)N=C1F.F: barrier 283 ± 2 kJ/mol   ΔE = 107 ± 2 kJ/mol

* * *

**C#CCC(C)=O.CC(=O)O**
→ C#C/C=C(/C)OC(C)(O)O: barrier 153 ± 2 kJ/mol   ΔE = 42 ± 2 kJ/mol
→ C#CCC(=C)OC(C)(O)O: barrier 167 ± 2 kJ/mol   ΔE = 65 ± 2 kJ/mol
→ C#CCC(C)(O)OC(C)=O: barrier 168 ± 2 kJ/mol   ΔE = -45 ± 2 kJ/mol
→ C=C(O)OC(=C)CC(C)=O: barrier 189 ± 2 kJ/mol   ΔE = -26 ± 2 kJ/mol

* * *

**C#Cc1ccc(F)cc1.Cl**
→ C=C(Cl)c1ccc(F)cc1: barrier 154 ± 3 kJ/mol   ΔE = -124 ± 3 kJ/mol
→ Fc1ccc(/C=C/Cl)cc1: barrier 206 ± 3 kJ/mol   ΔE = -122 ± 3 kJ/mol
→ C#CC1=CCC(F)(Cl)C=C1: barrier 213 ± 3 kJ/mol   ΔE = 59 ± 3 kJ/mol
→ C#C[C@@H]1C=CC(F)=C[C@H]1Cl: barrier 224 ± 3 kJ/mol   ΔE = 85 ± 3 kJ/mol
→ C#C[C@]1(Cl)C=C[C@H](F)C=C1: barrier 224 ± 3 kJ/mol   ΔE = 104 ± 3 kJ/mol